Computed reactions, easiest found (gas phase, electronic energies; relative to the pair in contact; products in contact)

C#CCN.C[S-]
→ [CH-]=C(CN)SC: activation energy 14.6 ± 0.4 kcal/mol, ΔE = +10.4 ± 0.4 kcal/mol
→ C=N.CS.[C-]#C: activation energy 47.2 ± 0.4 kcal/mol, ΔE = +34.9 ± 0.4 kcal/mol
C=[NH2+].NCC(F)(F)F
→ C=N.[NH3+]CC(F)(F)F: activation energy 0.7 ± 0.6 kcal/mol, ΔE = -1.2 ± 0.6 kcal/mol
→ C[NH3+].N=CC(F)(F)F: activation energy 29.2 ± 0.6 kcal/mol, ΔE = -1.5 ± 0.6 kcal/mol
C=[NH2+].NCF
→ C=N.[NH3+]CF: activation energy 2.8 ± 0.3 kcal/mol, ΔE = +1.5 ± 0.3 kcal/mol
CC#CCN.C[O-]
→ CO.[CH2-]C#CCN: activation energy 7.5 ± 0.5 kcal/mol, ΔE = +2.4 ± 0.5 kcal/mol
→ CO.C[C-]=C=CN: activation energy 10.7 ± 0.5 kcal/mol, ΔE = +9.2 ± 0.5 kcal/mol
→ CO/C(C)=[C-]\CN: activation energy 12.3 ± 0.5 kcal/mol, ΔE = +3.0 ± 0.5 kcal/mol
→ C/[C-]=C(/CN)OC: activation energy 13.5 ± 0.5 kcal/mol, ΔE = +3.4 ± 0.6 kcal/mol
→ COCN.[C-]#CC: activation energy 47.1 ± 0.5 kcal/mol, ΔE = +9.8 ± 0.5 kcal/mol
C[O-].NCc1ccc(Cl)cc1
→ CO.NCc1c[c-]c(Cl)cc1: activation energy 2.3 ± 0.8 kcal/mol, ΔE = -0.1 ± 0.8 kcal/mol
→ COC1(CN)C=C[C-](Cl)C=C1: activation energy 6.3 ± 0.8 kcal/mol, ΔE = +0.7 ± 0.8 kcal/mol
→ COc1ccc(CN)cc1.[Cl-]: activation energy 11.0 ± 0.8 kcal/mol, ΔE = -53.3 ± 0.8 kcal/mol
→ C=O.NCC1C=C[C-](Cl)C=C1: activation energy 25.5 ± 0.8 kcal/mol, ΔE = +16.6 ± 0.8 kcal/mol
C[O-].NCc1ccc([N+](=O)[O-])cc1
→ CO.NCC1=C=CC(=[N+]([O-])[O-])C=C1: activation energy 5.8 ± 0.9 kcal/mol, ΔE = +5.3 ± 0.9 kcal/mol